Isomers by computed energy, kcal/mol (gas phase, no zero-point energy; best shapes found; ±0.6 kcal/mol)

C=C(S)C1CSC(=O)N1  0.0
C=C1SC(=O)SCC1N  9.6
C[C@@]12N[C@@H]1CSC(=O)S2  19.4
C=C(N)C(=C)SC(O)=S  27.1
C=C(SC=O)C(N)C=S  35.8

FC(Cl)c1ccco1  0.0
FC1C=C/C(=C\Cl)O1  6.7
F/C=C1/C=CC(Cl)O1  13.8
F/C=C1\C=CC(Cl)O1  14.1
O=C/C=C\C=C(\F)Cl  15.2
F/C(Cl)=C1\C=CCO1  18.0

BOC(C)C(C)=O  0.0
[BH3-][O+]1CC1C(C)=O  64.0
[BH3-][O+]1CC1C(=C)O  74.0
[BH3-][O+]1C/C1=C(/C)O  87.2

C=CC(F)(NC)SC  0.0
CC(C)C1(F)SN1C  7.0
CS[C@@]1(F)[C@@H](C)N1C  12.2

OCNC1(O)CCCCS1  0.0
OC/N=C(\O)CCCCS  7.5
OCN/C(O)=C/CCCS  20.4

C[C@H]1N[C@@](C)(F)[C@@H](C)O1  0.0
C[C@@H]1N[C@@](C)(F)[C@@H](C)O1  1.0
C/C=N/[C@@](C)(F)[C@@H](C)O  6.5